Calculated relative energies of isomers, kcal/mol (gas phase, electronic energies; best shapes found; ±0.6 kcal/mol)

| isomer | energy |
|---|---|
| CC(=O)N(C)N(C)C | 0 |
| CO/C(C)=N/N(C)C | 15 |
| CO/[C-]=N/[N+](C)(C)C | 70 |

| isomer | energy |
|---|---|
| CCC1OC(C)=CC1(C)C | 0 |
| CCC1OCC=CC1(C)C | 6 |
| C=C=CC(C)(C)C(O)CC | 29 |

| isomer | energy |
|---|---|
| CC1(N[SiH3])CCOC1 | 0 |
| CCOC/C(C)=N\[SiH3] | 13 |
| CCOC/C(C)=N/[SiH3] | 13 |
| COCC/C(C)=N/[SiH3] | 15 |

| isomer | energy |
|---|---|
| C/N=C(\C)C(O)C(C)=S | 0 |
| CN/C(C)=C\OC(C)=S | 1 |
| C=C(S)OC/C(C)=N/C | 15 |